Easiest reactions found, calculated (gas phase, electronic energies; reactants and products apart; closed-shell steps only; from a machine-learned potential, ±0.6 kcal/mol)

reaction, barrier, reaction energy (kcal/mol)
CO[C@H]1S[C@H]1N.NCC(F)ON>>CO/C(=C\N)SC(CN)ON.F  56.6  -2.3
Cl/C=N\CN1C=CN1>>N=C/C=N/C/N=C\Cl  23.5  -39.3
CCC/C(F)=C(/C)C=O>>CC[C@H]1OC=C(C)[C@H]1F  70.0  +0.5
C=C=C(NS)OC(C)N>>C=CC(=O)NS.CC=N  21.6  -20.3
C=C=C(NS)OC(C)N>>C=C[C@]1(O[C@H](C)N)NS1  38.5  -14.3
C=C=C(NS)OC(C)N>>C=C=C(O)NS.CC=N  44.3  +18.3
C=C=C(NS)OC(C)N>>C=C/C(=N/S)OC(C)N  46.1  -27.4